Computed reactions and their energies (electronic energies, gas phase; products apart; machine-learned potential, ±0.6 kcal/mol)

# CC(CO)C(=C=S)C=N
* C[C@@H]1COC(=S)[C@@H]1C=N, reaction energy -21 kcal/mol
* C=CCO.N=CC#CS, reaction energy 45 kcal/mol
* C/C=C(\C=N)C=S.C=O, reaction energy 19 kcal/mol
* CC1COC(=S)/C1=C/N, reaction energy -28 kcal/mol
* C[C@@H]1COC(=S)[C@H]1C=N, reaction energy -23 kcal/mol
* C=C(C)C(=C=S)C=N.O, reaction energy 11 kcal/mol
* C#N.CC(C=C=S)CO, reaction energy 14 kcal/mol
* C=O.CCC(=C=S)C=N, reaction energy 19 kcal/mol
# COC1=C(O)CON1
* COC(=N)C(O)C=O, reaction energy -58 kcal/mol
* CC1(O)CONC1=O, reaction energy -40 kcal/mol
* COc1nocc1O.[H][H], reaction energy -3 kcal/mol